Calculated relative energies of isomers, kcal/mol (gas phase, electronic energies; best shapes found; ±0.5 kcal/mol)

C[SiH2]C/C(S)=N\O < C[SiH2]CC(S)N=O < C[SiH2]CC1SN1O < C[SiH2]CC([S-])[NH+]=O
0, 20, 24, 34

---

COCC(C)OB(C)C < COCCCOB(C)C < CBOC(CC)COC < CBOCC(C)COC < CO/C=C\C[OH+][BH-](C)C < COCC1C[O+]1[BH-](C)C
0, 4, 11, 12, 55, 69

---

C[SiH]1C=C(F)CO1 < C#CCOC[SiH2]F < FC1=C[SiH2]COC1 < C=C(F)C[SiH2]C=O < FC1=C[SiH-]C[OH+]C1
0, 40, 46, 51, 118

---

CC1C=NOC1(O)O < C=CC(O)(O)/C=N/O < C[C@H]1[C@@H](N=O)C1(O)O
0, 22, 44